Easiest reactions found, calculated (gas phase, electronic energies; relative to separate molecules; from a machine-learned potential)

{
 "reactant": "O[C@@H]1C(=S)[C@H]1Cl",
 "reactions_kcal_mol": [
  {
   "product": "O=C/C(S)=C\\Cl",
   "barrier": 7,
   "reaction_energy": -33,
   "error": 1
  },
  {
   "product": "OC1S/C1=C\\Cl",
   "barrier": 13,
   "reaction_energy": -18,
   "error": 1,
   "type": "[1,3] shift of a group"
  },
  {
   "product": "O/C=C/C(=S)Cl",
   "barrier": 26,
   "reaction_energy": -33,
   "error": 1
  },
  {
   "product": "O/C(C=S)=C\\Cl",
   "barrier": 50,
   "reaction_energy": -34,
   "error": 1
  },
  {
   "product": "OC1C=C1SCl",
   "barrier": 65,
   "reaction_energy": 7,
   "error": 2,
   "type": "[1,3] shift of a group"
  }
 ]
}

{
 "reactant": "CS[SiH3].N=C1CNC1N",
 "reactions_kcal_mol": [
  {
   "product": "CS[SiH2]NCC(=N)CN",
   "barrier": 43,
   "reaction_energy": -51,
   "error": 1
  },
  {
   "product": "CS[SiH2][C@@]1(N)CN[C@@H]1N",
   "barrier": 46,
   "reaction_energy": -24,
   "error": 1,
   "type": "addition"
  }
 ]
}

{
 "reactant": "C[C@@H]1N[C@]12C=C(F)CS2",
 "reactions_kcal_mol": [
  {
   "product": "C[CH-]/[NH+]=C1\\C=C(F)CS1",
   "barrier": 37,
   "reaction_energy": 21,
   "error": 1,
   "type": "ring opening"
  }
 ]
}